Calculated reactions, lowest barriers found (gas phase, electronic energies; products apart; machine-learned potential)

Reactions of C=C(N)/C(=C/CC=S)CC

| product | barrier (kcal/mol) | reaction energy (kcal/mol) | kind |
|---|---|---|---|
| C=C(N)[C@@]1(CC)C[C@H]1C=S | 50 ± 2 | 3 ± 1 |  |
| CC/C(=C\CC=S)C(C)=N | 63 ± 1 | -5 ± 1 | [1,3] hydrogen shift |
| CCC1(CCC=S)CC1=N | 69 ± 2 | 19 ± 1 |  |

Reactions of CC(=O)C[C@H]1[C@H]2C[C@@H]12

| product | barrier (kcal/mol) | reaction energy (kcal/mol) | kind |
|---|---|---|---|
| C=C[C@@H]1C[C@@H]1C(C)=O | 54 ± 1 | -21 ± 1 |  |
| C=C(O)C[C@H]1[C@H]2C[C@@H]12 | 69 ± 1 | 11 ± 1 | [1,3] hydrogen shift |
| C/C(O)=C/[C@H]1[C@H]2C[C@@H]12 | 72 ± 1 | 7 ± 1 | [1,3] hydrogen shift |
| C=C/C=C/CC(C)=O | 74 ± 2 | -28 ± 1 |  |
| C=C=O.C[C@H]1[C@H]2C[C@@H]12 | 91 ± 1 | 28 ± 1 | loss of ketene |